Lowest calculated barriers found (gas phase, electronic energies; products apart, ions in contact; closed-shell steps only; ±0.7 kcal/mol)

**C[O+]=C1C=CC(=C=NC(C)=O)C=C1**
  C=O.CC(=O)[N+]#Cc1ccccc1   barrier 92.2 kcal/mol; ΔE = 14.2 kcal/mol  (loss of formaldehyde)
**CC[C@@H]1CCO[C@]1(C)NO**
  C=C(NO)C(CC)CCO   barrier 65.2 kcal/mol; ΔE = 14.4 kcal/mol
  C=C1OCCC1CC.NO   barrier 70.5 kcal/mol; ΔE = 22.4 kcal/mol
  C=C[C@@H](CC)[C@](C)(O)NO   barrier 86.4 kcal/mol; ΔE = 10.0 kcal/mol
  CCCCCO/C(C)=N/O   barrier 98.5 kcal/mol; ΔE = 0.8 kcal/mol
  CC[C@@H]1CCO[C@]1(C)[NH2+][O-]   barrier 104.8 kcal/mol; ΔE = 17.5 kcal/mol  ([1,2] hydrogen shift)
  C.CCC1CCO/C1=N\O   barrier 106.8 kcal/mol; ΔE = 5.7 kcal/mol  (loss of methane)
**CC1(O)CNCCO1**
  CC(=O)CNCCO   barrier 46.8 kcal/mol; ΔE = 7.7 kcal/mol
  CC1=CNCCO1.O   barrier 69.9 kcal/mol; ΔE = 16.3 kcal/mol  (loss of water)
  C=C1CNCCO1.O   barrier 70.4 kcal/mol; ΔE = 23.6 kcal/mol  (loss of water)
  C=C(O)CNCCO   barrier 70.9 kcal/mol; ΔE = 19.5 kcal/mol
  C=CNCC(C)(O)O   barrier 88.2 kcal/mol; ΔE = 3.6 kcal/mol
  C.O=C1CNCCO1   barrier 94.9 kcal/mol; ΔE = 5.5 kcal/mol  (loss of methane)